Isomers, calculated energies in kJ/mol (gas phase, no zero-point energy; best shapes found)

OC1N2CN1SS2  0
C=NSS/C=N\O  61 ± 2
ON(C=S)CN=S  147 ± 9
ON1CN2SSC12  193 ± 2
O[N+]1(S[S-])C=NC1  207 ± 9

C=C1C(C)=COC1N  0
C=C(C=N)/C(C)=C\O  28 ± 2
C/C(C=O)=C1\CC1N  114 ± 2
C/C(=C/O)C1=CC1N  163 ± 2
C/C(=C/O)C1=C(N)C1  167 ± 2
C/C(=C/O)[C@@]12C[C@@H]1N2  202 ± 2
C=C1[C@@H](O)[C@@]12C[C@@H]2N  242 ± 2